Easiest reactions found, calculated (gas phase, no zero-point energy; products apart)

**OC(O)(CF)CCF**

| product | barrier (kJ/mol) | reaction energy (kJ/mol) | kind |
|---|---|---|---|
| O.O=C(CF)CCF | 201 ± 2 | +54 ± 2 | loss of water |
| F.O=C(O)CCCF | 304 ± 2 | -55 ± 2 | loss of hydrogen fluoride |
| O.O/C(=C\F)CCF | 309 ± 2 | +94 ± 2 | loss of water |
| O.O/C(=C\CF)CF | 323 ± 2 | +89 ± 2 | loss of water |
| CCF.O=C(O)CF | 349 ± 2 | +15 ± 2 |  |
| CF.O=C(O)CCF | 361 ± 2 | +9 ± 2 | loss of fluoromethane |

**C=CC(O)(O)Cc1ccc(Cl)cc1**

| product | barrier (kJ/mol) | reaction energy (kJ/mol) | kind |
|---|---|---|---|
| C=CC(=O)Cc1ccc(Cl)cc1.O | 187 ± 4 | +34 ± 4 | loss of water |
| C[C@@H]1O[C@]1(O)Cc1ccc(Cl)cc1 | 300 ± 4 | +44 ± 4 |  |
| CC(Cc1ccc(Cl)cc1)C(=O)O | 310 ± 4 | -111 ± 4 |  |
| C=CC(=O)O.Cc1ccc(Cl)cc1 | 318 ± 4 | -6 ± 4 |  |
| C=C.O=C(O)Cc1ccc(Cl)cc1 | 334 ± 4 | +9 ± 4 | loss of ethylene |
| C=C[C@@]1(O)C[C@]2(C=CC(Cl)=CC2)O1 | 335 ± 4 | +167 ± 4 |  |
| C=C[C@@]1(O)CC2=CC=C(Cl)C[C@@H]2O1 | 355 ± 4 | +102 ± 4 |  |

**COc1ccc(CC(O)(O)C=O)cc1**

| product | barrier (kJ/mol) | reaction energy (kJ/mol) | kind |
|---|---|---|---|
| COc1ccc(CC(=O)C=O)cc1.O | 192 ± 2 | +49 ± 2 | loss of water |
| COC1=C[C@@H]2C3=C[C@H]1O[C@H]2C(O)(O)C3 | 230 ± 2 | +184 ± 2 |  |

**CC(O)(O)Br**

| product | barrier (kJ/mol) | reaction energy (kJ/mol) | kind |
|---|---|---|---|
| Br.CC(=O)O | 65 ± 2 | -19 ± 2 | loss of hydrogen bromide |
| CC(=O)Br.O | 182 ± 1 | +15 ± 1 | loss of water |
| C=C(O)Br.O | 332 ± 2 | +103 ± 1 | loss of water |
| C.O=C(O)Br | 361 ± 1 | +10 ± 1 | loss of methane |